Easiest reactions found, calculated (electronic energies, gas phase; reactants and products apart; closed-shell steps only)

Reactant: C[C@@]12C=C[C@@H]1C2.O=C(Br)NON1OO1
Product: C=C/C=C\C(C)=O.O=NONC(=O)Br
Barrier: 39 ± 4 kJ/mol
Reaction energy: -611 ± 4 kJ/mol

* * *

Reactant: CCSPC1(C)NN1
Product: CCS/P=C(\C)NN
Barrier: 172 ± 2 kJ/mol
Reaction energy: -54 ± 2 kJ/mol

Reactant: CCSPC1(C)NN1
Product: CCS/P=C(/C)NN
Barrier: 176 ± 2 kJ/mol
Reaction energy: -60 ± 2 kJ/mol

Reactant: CCSPC1(C)NN1
Product: CCSPNC(C)=N
Barrier: 189 ± 9 kJ/mol
Reaction energy: -206 ± 2 kJ/mol

Reactant: CCSPC1(C)NN1
Product: CCSC1(C)NNP1
Barrier: 258 ± 3 kJ/mol
Reaction energy: +23 ± 2 kJ/mol